Easiest reactions found, calculated (gas phase, electronic energies; relative to the pair in contact; products in contact)

reaction, barrier, reaction energy (eV)
C=[N+]([O-])[O-].NC/C=C/C=O>>C=[N+]([O-])O.N/C=C\C=C/[O-]  0.85 ± 0.03  0.52 ± 0.03
C#CC1CO1.C=C[O-]>>C=CO.[C-]#CC1CO1  0.12 ± 0.01  0.09 ± 0.02
C#CC1CO1.C=C[O-]>>C#CC([O-])COC=C  0.73 ± 0.01  -0.35 ± 0.01
C#CC1CO1.C=C[O-]>>C=CO/C=[C-]\C1CO1  0.80 ± 0.01  0.60 ± 0.01
C#CC1CO1.C=C[O-]>>C#CC(C[O-])OC=C  0.85 ± 0.02  -0.17 ± 0.02
C#CC1CO1.C=C[O-]>>O=CC/C=[C-]\C1CO1  0.87 ± 0.02  0.02 ± 0.01
C#CC1CO1.C=C[O-]>>[CH-]=C(OC=C)C1CO1  0.95 ± 0.01  0.70 ± 0.02
C#CC1CO1.C=C[O-]>>C#C[C-]1CO1.CC=O  1.24 ± 0.02  0.99 ± 0.02
C#CC1CO1.C=C[O-]>>C#C/C=C\[O-].C=CO  1.99 ± 0.09  -1.77 ± 0.01
C#CC1CO1.C=C[O-]>>C#CC(=C)[O-].C=CO  2.09 ± 0.09  -1.21 ± 0.01
C=C[O-].Clc1ccc(C2CO2)cc1>>C=COCC([O-])c1ccc(Cl)cc1  0.62 ± 0.04  -0.37 ± 0.04
C=C[O-].Clc1ccc(C2CO2)cc1>>C=COC(C[O-])c1ccc(Cl)cc1  0.78 ± 0.04  -0.09 ± 0.04
C=C[O-].Clc1ccc(C2CO2)cc1>>C=COCO[CH-]c1ccc(Cl)cc1  2.31 ± 0.04  0.55 ± 0.04
C=C[O-].CC(C)(C)C1CO1>>C=COCC([O-])C(C)(C)C  0.63 ± 0.02  -0.09 ± 0.02
C=C[O-].CC(C)(C)C1CO1>>CC(C)(C)C([O-])CCC=O  0.75 ± 0.02  -1.04 ± 0.02
C=C[O-].CC(C)(C)C1CO1>>C=C([O-])C(C)(C)C.C=CO  2.24 ± 0.09  -1.03 ± 0.02
C=C[O-].CC(C)(C)C1CO1>>C=CO.CC(C)(C)/C=C\[O-]  2.47 ± 0.09  -0.91 ± 0.02
C=C[O-].CC(C)(C)C1CO1>>C=CO.CC(C)(C)/C=C/[O-]  2.69 ± 0.09  -1.06 ± 0.02
C=C[O-].CC#CC1CO1>>C=COCC([O-])C#CC  0.57 ± 0.02  -0.44 ± 0.02
C=C[O-].CC#CC1CO1>>C=CO/C(C)=[C-]\C1CO1  0.62 ± 0.02  0.47 ± 0.02
C=C[O-].CC#CC1CO1>>C=COC(C#CC)C[O-]  0.74 ± 0.02  -0.23 ± 0.02
C=C[O-].CC#CC1CO1>>C=CO/C(=[C-]\C)C1CO1  0.90 ± 0.02  0.66 ± 0.02
C=C[O-].CC#CC1CO1>>C=CO.CC#C/C=C\[O-]  1.94 ± 0.09  -1.42 ± 0.02
BrC1CO1.CC(=O)[O-]>>CC(=O)OCC=O.[Br-]  0.41 ± 0.02  -1.84 ± 0.03
BrC1CO1.CC(=O)[O-]>>CC(=O)OC1CO1.[Br-]  0.77 ± 0.04  -0.83 ± 0.03
BrC1CO1.CC(=O)[O-]>>CC(=O)OC(Br)C[O-]  1.17 ± 0.02  0.13 ± 0.02
BrC1CO1.CC(=O)[O-]>>C=C=O.CC(=O)O.[Br-]  1.91 ± 0.09  -1.88 ± 0.03
BrC1CO1.CC(=O)[O-]>>CC(=O)O.[O-]/C=C\Br  2.42 ± 0.09  -0.63 ± 0.02